Computed activation energies (gas phase, electronic energies; closed-shell steps only)

CC[C@]1(O)C=N[C@H]1C
- C/C=N\C=C(\O)CC: barrier 34.4 ± 0.6 kcal/mol
- C/C=N/C=C(\O)CC: barrier 40.0 ± 0.6 kcal/mol
- C=NC(C)C(=O)CC: barrier 62.2 ± 2.1 kcal/mol
- [C-]#[N+][C@@H](C)[C@H](O)CC: barrier 71.4 ± 0.6 kcal/mol
- CC[C@]12O[C@H]1N[C@H]2C: barrier 71.5 ± 0.6 kcal/mol
- C/C=C1/C=NC1C.O: barrier 73.4 ± 0.6 kcal/mol
- CC/N=C\C(=O)CC: barrier 75.4 ± 0.6 kcal/mol

---

C=CCC/C(=N\C)C(C)=O
- C=NC1(C(C)=O)CCCC1: barrier 44.4 ± 0.7 kcal/mol
- C/N=C1\CC=CCC1(C)O: barrier 49.6 ± 0.7 kcal/mol
- C=CCN(C)C(=C)C(C)=O: barrier 51.2 ± 0.7 kcal/mol
- CC1=C2CCC(CN2C)O1: barrier 68.2 ± 0.7 kcal/mol

---

C=C([C@H](C)F)N(SC)[C@H]1CO1
- CS/N=C(/CCC=O)C(C)F: barrier 41.0 ± 0.8 kcal/mol
- C/C(=N\[C@H]1CO1)[C@H](C)F.C=S: barrier 43.5 ± 0.8 kcal/mol
- C=C(C(C)F)N(CC=O)SC: barrier 44.6 ± 0.8 kcal/mol
- C=C(N[C@H]1CO1)[C@H](C)F.C=S: barrier 62.0 ± 0.8 kcal/mol
- C=C(C(C)F)N(SC)C(C)=O: barrier 64.5 ± 2.2 kcal/mol

---

C/N=C(\CCF)C1CCC1
- C=C/C(=N\C)C1CCC1.F: barrier 61.8 ± 0.7 kcal/mol
- CNC(CCF)=C1CCC1: barrier 68.5 ± 0.7 kcal/mol
- C=NC(=C)C1CCC1.CF: barrier 85.2 ± 2.1 kcal/mol
- C/N=C/C1CCC1.C=CF: barrier 85.2 ± 2.1 kcal/mol

---

C/N=C(/CCl)C(C)(C)C
- CN/C(=C\Cl)C(C)(C)C: barrier 61.3 ± 0.6 kcal/mol

---

C/N=C(\C[Si](C)(C)C)C(C)=O
- C=C([O-])/C(C[Si](C)(C)C)=[NH+]/C: barrier 42.3 ± 0.8 kcal/mol